Calculated reactions, lowest barriers found (gas phase, electronic energies; reactants and products apart; closed-shell steps only; machine-learned potential)

product, barrier, reaction energy (kcal/mol)

From CCSC=C=CC(N)=O
CCSC#C/C=C(/N)O	44.6 ± 0.7	15.0 ± 0.6
C=C.NC(=O)/C=C\C=S	46.6 ± 0.6	13.9 ± 0.6
C=C.NC(=O)/C=C/C=S	46.6 ± 0.7	12.5 ± 0.6
CCSc1ccc(N)o1	60.4 ± 0.6	-11.0 ± 0.6
C#CCSCC.N=C=O	63.4 ± 0.6	22.0 ± 0.6
C=C=CSCC.N=C=O	79.4 ± 0.6	19.4 ± 0.6
From O=C(S)C1=CC(F)C=C1
O=C(S)C1=CC=C(F)C1	27.3 ± 0.6	-7.4 ± 0.6
O=C(S)C1=CCC(F)=C1	29.8 ± 0.6	-5.2 ± 0.6
OC(=S)C1=CC(F)C=C1	31.1 ± 0.6	0.4 ± 0.6
O=C(S)C1=CC=CC1F	48.1 ± 0.6	-0.5 ± 0.6
From C[C@]12NS[C@H]1N2
C/C(C=N)=[NH+]/[S-]	27.0 ± 0.4	-22.7 ± 0.4
CC(=N)NC=S	34.3 ± 0.5	-45.4 ± 0.4
CC1(NS)C=N1	51.3 ± 0.6	3.9 ± 0.5
CC1=NSC1N	57.9 ± 0.4	-24.8 ± 0.4
From CON1C=CC1
C=C/C=N/OC	17.3 ± 0.4	-27.9 ± 0.4
C1=NCC1.C=O	32.5 ± 0.5	-26.9 ± 0.4
COC1C=NC1	45.5 ± 2.0	-35.9 ± 0.4
From CCC1(C)CCC=C(Br)O1
C=C(C)CC.C=CC(=O)Br	42.8 ± 0.7	21.8 ± 0.7
C/C=C(\C)CCCC(=O)Br	44.6 ± 0.7	-3.8 ± 0.7
C/C=C(/C)CCCC(=O)Br	46.0 ± 0.7	-3.7 ± 0.7
C=C(CC)CC/C=C(\O)Br	60.4 ± 0.7	17.2 ± 0.7
CC/C(C)=C\CCC(=O)Br	61.2 ± 0.7	-3.4 ± 0.7
CC/C(C)=C\C/C=C(\O)Br	63.4 ± 0.8	16.8 ± 0.7
C[C@]12CCC[C@](Br)(CC1)O2	99.7 ± 0.7	-17.6 ± 0.7
From CC(C)/N=C\S.CC1CCPC1
CC(C)/N=C\[C@H]1PCC[C@@H]1C.S	76.0 ± 0.8	-0.6 ± 0.8